Calculated relative energies of isomers, eV (electronic energies, gas phase; best shapes found)

isomer,energy
C1NN=C(P2CC2)N1,0.00
CC/P=C1\N=NCN1,0.03 ± 0.02
[C]1NCNN1P1CC1,0.97 ± 0.02
C1=[NH+]C(P2CC2)[N-]N1,1.26 ± 0.02
C=[NH+][C-](N=N)P1CC1,1.52 ± 0.03
C1=[NH+][C-](P2CC2)NN1,2.01 ± 0.02

isomer,energy
C=NC(=O)Cc1ccc(C#N)cc1,0.00
C=N/C(O)=C\c1ccc(C#N)cc1,0.44 ± 0.04
C=C1C=CC(C#N)=CC1CN=C=O,0.63 ± 0.04
C=NC(=O)[C@H]1[C@@H]2C=C(C#N)C=C[C@@H]21,1.39 ± 0.04
N#CC1=C[C@@H]2CN3C(=O)CC2=C[C@@H]13,3.23 ± 0.04

isomer,energy
Cc1ccc(CC(=O)/N=C\C(F)F)cc1,0.00
Cc1ccc(C/C(O)=N/C=C(F)F)cc1,0.43 ± 0.05
CC1=C[C@@H]2C3=C[C@H]1[C@@H](C(F)F)N2C(=O)C3,1.76 ± 0.05

isomer,energy
N#CC1=C2OCC(=O)N2S1,0.00
N#CCOSC(=C=O)C#N,0.02 ± 0.03
N#CC(=C=O)S/N=C1/CO1,0.97 ± 0.03
O=C=C=C=NC1(N=S)CO1,2.38 ± 0.09
N#CC#COC1(N=S)CO1,3.22 ± 0.09
O=C1C2=C=NC3(CO3)N1S2,3.62 ± 0.04